Ring closure (ring of 4), calculated (gas phase, no zero-point energy; closed-shell steps only)

(barrier, reaction energy; kJ/mol)
OC1=C(C=S)CCO1 → OC12OCCC1=CS2: 183 ± 2, 141 ± 3
C=C(CF)C(=S)S → FCC1=C(S)SC1: 130 ± 2, 24 ± 2
CC1=C=CCC(N)C1=O → C[C@]12[C-]=CC[C@H]([NH2+]1)C2=O: 179 ± 3, 173 ± 3
C=C1S[SiH2]OCC1=C=O → O=C1CC2=C1CO[SiH2]S2: 99 ± 3, -19 ± 3
N=C(N=O)N=C1SS1 → N1=C(N=C2SS2)NO1: 215 ± 9, 112 ± 2
C=C(N)C#CCC#CC → C=C1[C-]=C(CC#CC)[NH2+]1: 257 ± 3, 242 ± 3
C/C=C1\CCSC1=C=O → CC1C(=O)C2=C1CCS2: 140 ± 3, 16 ± 3
C=C(O)C(=C=C(C)Cl)C(C)C → C/C(Cl)=C1/CC(O)=C1C(C)C: 146 ± 3, -31 ± 3
CCCOC(=C=S)/N=C/OC → CCCOC1=NC(OC)C1=S: 95 ± 3, -18 ± 3
C=C(C)/N=C(\CC)ON → CCC1(ON)CC(C)=N1: 163 ± 3, 35 ± 3
C=C(O)C(=C=C(C)Cl)C(C)C → C/C(Cl)=C1\CC(O)=C1C(C)C: 146 ± 3, -35 ± 3
CN1C=C=NC=C1Br → CN1C=C2N=CC21Br: 255 ± 2, 132 ± 3